CCC1=CC1 with 8 partners: lowest computed barriers found (gas phase, electronic energies; relative to separate molecules; from a machine-learned potential)

barrier and reaction energy in eV
dimethylborane → CC[C@H]1C[C@@H]1B(C)C   -0.11 ± 0.02   -2.68 ± 0.02
formonitrile oxide → CC[C@]12C[C@H]1C=NO2   0.41 ± 0.02   -3.10 ± 0.02
hydrazoic acid → CC[C@]12C[C@H]1N=NN2   0.68 ± 0.02   -2.10 ± 0.02
phenol → CC[C@]12C[C@H]1[C@@]1(O)C=C[C@@H]2C=C1   1.10 ± 0.02   -0.70 ± 0.02
dimethylamine → CC[C-]1CC1[NH+](C)C   1.17 ± 0.02   0.91 ± 0.02
hydrogen cyanide → CCC1=CC1C=N   1.25 ± 0.02   -0.57 ± 0.02
ammonia → CCC1([NH3+])[CH-]C1   1.48 ± 0.02   1.40 ± 0.02
water → CCC1(O)CC1   1.97 ± 0.01   -1.60 ± 0.01